Calculated relative energies of isomers, kcal/mol (electronic energies, gas phase; best shapes found; from a machine-learned potential, ±0.6 kcal/mol)

| isomer | energy |
|---|---|
| NCOC/C=C/C=O | 0.0 |
| C=C(C=O)COCN | 1.0 |
| NCOCC1=CC1O | 39.2 |